Lowest calculated barriers found (gas phase, no zero-point energy; products apart; closed-shell steps only; ±1.6 kJ/mol)

Reactions of NCC(O)Cl
* Cl.NCC=O, barrier 158 kJ/mol, reaction energy +62 kJ/mol
* Cl.OC1CN1, barrier 209 kJ/mol, reaction energy +143 kJ/mol
* Cl.N/C=C/O, barrier 212 kJ/mol, reaction energy +101 kJ/mol
* Cl.N/C=C\O, barrier 213 kJ/mol, reaction energy +80 kJ/mol
* NC(Cl)CO, barrier 236 kJ/mol, reaction energy +1 kJ/mol
* Cl.N=CCO, barrier 246 kJ/mol, reaction energy +78 kJ/mol
* N/C=C\Cl.O, barrier 351 kJ/mol, reaction energy +59 kJ/mol
* NCC(=O)Cl.[H][H], barrier 387 kJ/mol, reaction energy +88 kJ/mol
* CN.O=CCl, barrier 409 kJ/mol, reaction energy +74 kJ/mol
* C=N.OCCl, barrier 473 kJ/mol, reaction energy +124 kJ/mol

* * *

Reactions of Cc1ccc(CCO)cc1
* C=C1C=CC(C)=CC1.C=O, barrier 260 kJ/mol, reaction energy +212 kJ/mol
* C=Cc1ccc(C)cc1.O, barrier 292 kJ/mol, reaction energy +45 kJ/mol
* CC1=C[C@@H]2OCC[C@H]2C=C1, barrier 371 kJ/mol, reaction energy +129 kJ/mol
* C=O.Cc1ccc(C)cc1, barrier 388 kJ/mol, reaction energy +82 kJ/mol

* * *

Reactions of CC(=O)NC(O)CP(C)C
* CC(=N)O.CP(C)CC=O, barrier 118 kJ/mol, reaction energy +108 kJ/mol
* C/C(O)=N\C(O)CP(C)C, barrier 203 kJ/mol, reaction energy +67 kJ/mol
* C/C([O-])=N/C([OH2+])CP(C)C, barrier 230 kJ/mol, reaction energy +223 kJ/mol
* CC(=O)/N=C\CP(C)C.O, barrier 266 kJ/mol, reaction energy +98 kJ/mol
* C=C(O)NC(O)CP(C)C, barrier 290 kJ/mol, reaction energy +114 kJ/mol